Calculated reactions (gas phase, electronic energies; closed-shell steps only)

reactant: C/[CH:1]=C(CN)\N=C/[O:2][NH2:3]
product: C[CH:1](/C(CN)=N\C=[O:2])[NH2:3]
bonds: broken O2-N3; formed C1-N3
reaction energy: -2.05 ± 0.03 eV
barrier: 1.80 ± 0.09 eV